Computed activation energies (electronic energies, gas phase; machine-learned potential)

product, barrier (kJ/mol)

Start: C=CC(C1CC1)S(C)=O
CSOC/C=C/C1CC1	107 ± 3  ([2,3] sigmatropic shift)
CSOC/C=C\C1CC1	114 ± 3  ([2,3] sigmatropic shift)
C/C=C/C1CC1.C=S=O	163 ± 3
C=C[C-](C1CC1)[S+](C)O	214 ± 3  ([1,3] hydrogen shift)
C/C=C/S(C)=O.C1=CC1	300 ± 3
CS(=O)C1(C2CC2)CC1	309 ± 3
C=C[CH-][S+](C)OCC=C	339 ± 3


Start: C=CC(c1ccncc1)S(C)=O
C/C=C/c1ccncc1.C=S=O	153 ± 4
C=C[C-](c1ccncc1)[S+](C)O	206 ± 4  ([1,3] hydrogen shift)
C=CC1(S(C)=O)C2C=CN=CC21	330 ± 9
C/C=C(/c1ccncc1)S(C)=O	338 ± 4  ([1,3] hydrogen shift)


Start: C=CC(OC)S(C)=O
C=C[C-](OC)[S+](C)O	205 ± 2  ([1,3] hydrogen shift)
C/C=C\S(C)=O.C=O	211 ± 3  (loss of formaldehyde)
C=CC(OC)[S+]([CH2-])O	225 ± 2  ([1,3] hydrogen shift)
C=C[CH-][S+](C)O.C=O	358 ± 9  (loss of formaldehyde)


Start: C=CC(C=C)S(C)=O
C=C/C=C\C.C=S=O	150 ± 2
C=C/C=C/C.C=S=O	160 ± 2
C=C[C-](C=C)[S+](C)O	201 ± 2  ([1,3] hydrogen shift)
C=CC(C=C)[S+]([CH2-])O	216 ± 2  ([1,3] hydrogen shift)
C#C.C/C=C\S(C)=O	306 ± 2  (loss of acetylene)


Start: C=CC(C)S(C)=O
C/C=C/C.C=S=O	163 ± 2
C=CC(C)[S+]([CH2-])O	212 ± 2  ([1,3] hydrogen shift)
C=C[C-](C)[S+](C)O	225 ± 2  ([1,3] hydrogen shift)
CS(=O)C1(C)CC1	322 ± 2


Start: C=CC(F)S(C)=O
C/C=C\F.C=S=O	158 ± 2
C=C[C-](F)[S+](C)O	210 ± 2  ([1,3] hydrogen shift)
C=CC(F)[S+]([CH2-])O	220 ± 2  ([1,3] hydrogen shift)
C=C=CS(C)=O.F	315 ± 2  (loss of hydrogen fluoride)


Start: C=CC(c1ccc(OC)cc1)S(C)=O
C=C[C-](c1ccc(OC)cc1)[S+](C)O	204 ± 4  ([1,3] hydrogen shift)
C=C/C(=C1\C=CC(OC)=CC1)S(C)=O	379 ± 4  ([1,3] hydrogen shift)


Start: C=CC(c1ccc(C#N)cc1)S(C)=O
C/C=C\c1ccc(C#N)cc1.C=S=O	164 ± 4